Calculated reaction energies (gas phase, no zero-point energy; products apart; closed-shell steps only)

Reactant: CP(C)CSC[N+](=O)[O-]
Product: CP12(C)CSCN(O1)O2
Reaction energy: -7 ± 1 kcal/mol

Reactant: CP(C)CSC[N+](=O)[O-]
Product: CP(C)(=O)CSCN=O
Reaction energy: -40 ± 1 kcal/mol

Reactant: CP(C)CSC[N+](=O)[O-]
Product: CP(C)CSCON=O
Reaction energy: 3 ± 1 kcal/mol

Reactant: CP(C)CSC[N+](=O)[O-]
Product: CP(C)CS/C=[N+](/[O-])O
Reaction energy: 15 ± 1 kcal/mol

Reactant: CP(C)CSC[N+](=O)[O-]
Product: C=S.C=[N+]([O-])OP(C)C
Reaction energy: 33 ± 1 kcal/mol

Reactant: CP(C)CSC[N+](=O)[O-]
Product: C=[S+]CN([O-])OP(C)C
Reaction energy: 44 ± 2 kcal/mol


Reactant: COc1ccc(CSCC(F)(F)F)cc1
Product: C=C1C=CC(OC)=CC1.FC(F)(F)C=S
Reaction energy: 61 ± 1 kcal/mol

Reactant: COc1ccc(CSCC(F)(F)F)cc1
Product: COC1=C[C@H]2[C@H](C=C1)CS[C@H]2C(F)(F)F
Reaction energy: 18 ± 1 kcal/mol